Easiest reactions found, calculated (gas phase, no zero-point energy; reactants and products apart; closed-shell steps only)

N.N#Cc1ccc(N)cc1
  N=C(N)c1ccc(N)cc1   energy change -38 ± 3 kJ/mol; barrier 235 ± 3 kJ/mol  (addition)
  N#CC1=CC=C(N)C(N)C1   energy change +55 ± 3 kJ/mol; barrier 300 ± 3 kJ/mol  (addition)
  N#CC1(N)C=CC(N)=CC1   energy change +99 ± 3 kJ/mol; barrier 341 ± 3 kJ/mol  (addition)
  NN[C]c1ccc(N)cc1   energy change +255 ± 3 kJ/mol; barrier 378 ± 3 kJ/mol  (addition)

N.N#Cc1ccco1
  N=C(N)c1ccco1   energy change -58 ± 2 kJ/mol; barrier 216 ± 2 kJ/mol  (addition)
  N#C[C@H]1C=C[C@H](N)O1   energy change +4 ± 2 kJ/mol; barrier 220 ± 2 kJ/mol  (addition)
  N#CC1=CCC(N)O1   energy change -18 ± 2 kJ/mol; barrier 245 ± 2 kJ/mol  (addition)
  N#C[C@H]1OC=C[C@@H]1N   energy change +20 ± 2 kJ/mol; barrier 249 ± 2 kJ/mol  (addition)

CC(=O)C#N.N
  CC(N)(O)C#N   energy change -45 ± 2 kJ/mol; barrier 126 ± 2 kJ/mol  (addition)
  CC(N)=O.[C-]#[NH+]   energy change +14 ± 2 kJ/mol; barrier 135 ± 2 kJ/mol
  CC(=O)C(=N)N   energy change -77 ± 2 kJ/mol; barrier 192 ± 2 kJ/mol  (addition)
  CC(O)=C=NN   energy change +169 ± 2 kJ/mol; barrier 300 ± 2 kJ/mol  (addition)

CC(C)(C)C#N.N
  CC(C)(C)C(=N)N   energy change -29 ± 2 kJ/mol; barrier 240 ± 2 kJ/mol  (addition)
  CC(C)(C)[C]NN   energy change +280 ± 2 kJ/mol; barrier 373 ± 2 kJ/mol  (addition)

CC#N.N
  CC(=N)N   energy change -34 ± 1 kJ/mol; barrier 245 ± 1 kJ/mol  (addition)
  CN.[C-]#[NH+]   energy change +143 ± 1 kJ/mol; barrier 407 ± 1 kJ/mol

N#CCC#N.Nc1ccccc1
  N#CCC(=N)C1C=CC=CC1=N   energy change +58 ± 4 kJ/mol; barrier 139 ± 4 kJ/mol  (addition)
  N#CCC1=N[C@H]2C=C[C@@H]1C(N)=C2   energy change +71 ± 4 kJ/mol; barrier 165 ± 4 kJ/mol  ([4+2] cycloaddition)
  N#CCC1=N[C@H]2C=C[C@@H]1C=C2N   energy change +72 ± 4 kJ/mol; barrier 177 ± 4 kJ/mol  ([4+2] cycloaddition)
  N#CCC(=N)Nc1ccccc1   energy change -69 ± 4 kJ/mol; barrier 213 ± 4 kJ/mol  (addition)
  N#CC(C#N)[C@@H]1C=C[C@@H](N)C=C1   energy change +65 ± 4 kJ/mol; barrier 277 ± 4 kJ/mol  (addition)
  N#CCC(=N)C1C=CC=C=C1N   energy change +247 ± 4 kJ/mol; barrier 387 ± 4 kJ/mol  (addition)
  N#CCC(=N)C1C=C=CC=C1N   energy change +249 ± 4 kJ/mol; barrier 409 ± 4 kJ/mol  (addition)
  N#CCC(=N)C1C=C=CC(N)=C1   energy change +260 ± 4 kJ/mol; barrier 418 ± 4 kJ/mol  (addition)

C#N.Nc1ccccc1
  N=CC1C=CC=CC1=N   energy change +81 ± 3 kJ/mol; barrier 161 ± 3 kJ/mol  (addition)
  NC1=C[C@H]2C=C[C@@H]1C=N2   energy change +100 ± 3 kJ/mol; barrier 186 ± 3 kJ/mol  ([4+2] cycloaddition)
  NC1=C[C@H]2C=C[C@@H]1N=C2   energy change +99 ± 3 kJ/mol; barrier 195 ± 3 kJ/mol  ([4+2] cycloaddition)
  N[C@@]12C=C[C@@H](C=C1)N=C2   energy change +118 ± 3 kJ/mol; barrier 201 ± 3 kJ/mol  ([4+2] cycloaddition)
  N#CC1C=CCC(N)=C1   energy change +23 ± 3 kJ/mol; barrier 227 ± 3 kJ/mol  (addition)
  N#CC1C=CCC=C1N   energy change +25 ± 3 kJ/mol; barrier 231 ± 3 kJ/mol  (addition)
  C=NC1C=CC=CC1=N   energy change +116 ± 3 kJ/mol; barrier 234 ± 3 kJ/mol  (addition)

CSC#N.Nc1ccccc1
  CSC(=N)C1C=CC=CC1=N   energy change +55 ± 3 kJ/mol; barrier 137 ± 3 kJ/mol  (addition)
  CSC1=N[C@H]2C=C[C@@H]1C(N)=C2   energy change +74 ± 3 kJ/mol; barrier 167 ± 3 kJ/mol  ([4+2] cycloaddition)
  CS/C=N/C1C=CC=CC1=N   energy change +94 ± 3 kJ/mol; barrier 227 ± 3 kJ/mol  (addition)
  CSC(=N)Nc1ccccc1   energy change -61 ± 3 kJ/mol; barrier 228 ± 3 kJ/mol  (addition)